Isomers by computed energy, kcal/mol (electronic energies, gas phase; best shapes found; ±0.5 kcal/mol)

CC(C)(CON)OC=O < CC(O)(CC=O)CON < C[C@@]1(CON)C[C@@H](O)O1
0.0, 10.1, 19.9

---

CNC(=O)C(N)C#N < CN/C(O)=C(\N)C#N < C/N=C(/O)C(N)C#N
0.0, 12.7, 17.9

---

CC(Cl)/N=C/N < C/C(Cl)=N/CN < C=NC(Cl)CN ≈ NC/N=C/CCl < NCN1CC1Cl
0.0, 4.9, 15.7, 15.7, 30.8

---

CC(CN)N=[N+]=[N-] < C/C(CN)=N\N=N < C/C(CN)=N/N=N
0.0, 9.9, 10.8

---

CCNC(=O)CN < CCN/C(O)=C\N < CCNC1(O)CN1 < CC[NH2+]/C([O-])=C/N
0.0, 26.1, 38.2, 44.9

---

O=C=CC1=NCS1 < O=C=C=C1NCS1 < C=[NH+]C([S-])=C=C=O
0.0, 8.9, 26.4